Isomers, calculated energies in kcal/mol (gas phase, electronic energies; best shapes found; machine-learned potential, ±0.6 kcal/mol)

C=C1[C@@H](C)[C@@H](F)S[C@@H]1C < C=C1[C@@H](C)S[C@H](F)[C@H]1C ≈ CC1=C(F)S[C@@H](C)[C@H]1C < C/C=C(\C)C(C)C(F)=S < C/C=C(C)/C(C)=C(/F)S < C=C[C@@]1(C)[C@@H](C)[C@@]1(F)S
0, 1, 1, 11, 18, 28